Isomers, calculated energies in eV (electronic energies, gas phase; best shapes found; ±0.03 eV)

C#CCC1=CCC(C)(N)O1 < C#CCC(C=C)OC(C)=N < CC(=N)O[C@H]1C=C=C[C@H]1C
0.00, 0.48, 1.74